Addition, calculated (gas phase, electronic energies; relative to separate molecules; closed-shell steps only)

(barrier, reaction energy; kJ/mol)
BC.C#CCN=C=S → CB/C=C/CN=C=S: -7 ± 2, -229 ± 2
C=P.CC(=O)CCN=C=S → CPO/C(C)=C\CN=C=S: 94 ± 3, -102 ± 3
C=CO.COCN=C=S → COC/N=C(/S)CC=O: 102 ± 3, -42 ± 3
CCN=C=S.Cl → CC/N=C(/S)Cl: 109 ± 2, 8 ± 2
CO.S=C=NCBr → COC(=S)NCBr: 126 ± 2, -100 ± 2
C#CCN=C=S.CCO → C#CCNC(=S)OCC: 129 ± 3, -94 ± 3
C=P.CS(=O)(=O)CN=C=S → CS(=O)(=O)/C=N\C(=S)CP: 129 ± 3, -36 ± 3
CS.S=C=NCC1CCC1 → CS/C(S)=N\CC1CCC1: 130 ± 3, -14 ± 3
C=CC(=C)C.O=CCN=C=S → C=CC(C)(C)O/C=C\N=C=S: 130 ± 3, -43 ± 3
CC(=O)CN=C=S.[SiH4] → CC(CN=C=S)O[SiH3]: 145 ± 2, -171 ± 2
CC(=O)NCN=C=S.NO → CC(O)(NCN=C=S)ON: 159 ± 3, 6 ± 3
O.S=C=NCc1ccco1 → O/C(S)=N\Cc1ccco1: 161 ± 3, -8 ± 3
C[Si](C)(C)CN=C=S.S → C[Si](C)(C)CNC(=S)S: 162 ± 3, -51 ± 3
CN=C=NS.N#C[C@H]1C[C@@H]1F → C/N=C(N=S)\N=C\[C@H]1C[C@@H]1F: 164 ± 3, 48 ± 9
CC(=O)OCN=C=S.O → CC(=O)OC/N=C(\O)S: 165 ± 3, -27 ± 3
C=CO.S=C=NCC1CCC1 → OCCC(=S)/N=C\C1CCC1: 174 ± 3, -33 ± 3
FCCN=C=S.O=CO → O=COC(=S)NCCF: 175 ± 3, -39 ± 3
BC.Fc1ccc(CN=C=S)cc1 → CBC1C=C(F)CC=C1CN=C=S: 178 ± 4, -12 ± 4
C#N.S=C=NCc1ccc(Cl)cc1 → N=CC(=S)/N=C\c1ccc(Cl)cc1: 185 ± 4, 13 ± 4
C#CCCN=C=S.CO → C=C(CCN=C=S)OC: 200 ± 3, -149 ± 3
C1=CCC=C1.CN(C)CN=C=S → CN(CN=C=S)CC1C=CCC1: 230 ± 9, -76 ± 4
COCN=C=S.P → COCN(P)C=S: 239 ± 2, -64 ± 2
OCCN=C=S.P → OCC/N=C/SP: 259 ± 2, -52 ± 2
CC1=CC(F)C1.N#C/N=C/Cl → N=C=N[C@H](Cl)CC1=C[C@H](F)C1: 297 ± 3, -81 ± 3
CCO.NCN=C=S → NCNC(=S)CCO: 340 ± 2, -69 ± 2